Computed reactant, transition state and product (gas phase, electronic energies; machine-learned potential, ±3 kJ/mol)

O=C1CCSC1/N=C(/F)Cl → O=C(/C=N\C(F)Cl)CC=S

Start (Å)
O 1.739 0.018 -1.260
C 0.899 0.419 -0.502
C 1.117 0.818 0.939
C -0.112 0.377 1.716
S -1.542 0.685 0.623
C -0.581 0.586 -0.920
N -1.037 -0.399 -1.871
C -0.930 -1.619 -1.667
F -1.349 -2.488 -2.565
Cl -0.296 -2.452 -0.296
H 2.044 0.381 1.304
H 1.205 1.907 0.967
H -0.266 0.957 2.620
H -0.062 -0.679 1.971
H -0.663 1.551 -1.417

Saddle point (Å), 212 kJ/mol above the start
O 1.954 1.229 -1.169
C 0.993 0.856 -0.555
C 0.972 0.547 0.946
C -0.477 0.359 1.286
S -1.465 1.321 0.312
C -0.412 0.750 -1.191
N -1.000 -0.484 -1.462
C -0.693 -1.466 -0.619
F -1.554 -2.501 -0.648
Cl 0.960 -2.181 -0.668
H 1.595 -0.318 1.165
H 1.385 1.411 1.468
H -0.834 0.034 2.254
H -0.707 -0.960 0.517
H -0.548 1.462 -1.995

Product (Å), 108 kJ/mol from the start
O 1.711 1.668 -0.955
C 0.837 0.961 -0.510
C 0.773 0.627 0.966
C -0.539 0.948 1.611
S -1.726 1.804 0.928
C -0.196 0.461 -1.502
N -0.740 -0.680 -1.638
C -0.528 -1.736 -0.713
F -1.324 -2.769 -1.066
Cl 1.158 -2.321 -0.750
H 1.026 -0.423 1.129
H 1.558 1.209 1.456
H -0.654 0.582 2.629
H -0.769 -1.473 0.316
H -0.418 1.205 -2.261

Bond lengths, start to saddle to product (Å; atoms in order): C4–H14 1.09, 1.54, 2.75; S5–C6 1.82, 1.92, 3.17; C8–H14 3.86, 1.24, 1.09


C=C[C@]1(C)[C@H]2CO[C@]21C → C=CC(C)(C=C)C(C)=O

Start (Å)
C -1.081 1.301 1.973
C -0.865 1.321 0.658
C -0.553 0.158 -0.213
C -1.474 0.033 -1.403
C 0.022 -1.055 0.491
C 0.357 -2.121 -0.530
O 1.120 -1.179 -1.328
C 0.919 -0.163 -0.339
C 2.073 0.734 -0.063
H -1.050 0.385 2.546
H -1.304 2.212 2.510
H -0.930 2.271 0.136
H -2.469 -0.283 -1.086
H -1.088 -0.679 -2.129
H -1.570 0.997 -1.903
H -0.018 -1.202 1.558
H -0.461 -2.572 -1.093
H 1.017 -2.894 -0.140
H 2.940 0.154 0.248
H 1.824 1.450 0.716
H 2.335 1.280 -0.970

Saddle point (Å), 144 kJ/mol above the start
C 2.207 -1.454 -0.160
C 0.958 -1.193 -0.539
C 0.258 0.120 -0.348
C -0.155 0.657 -1.730
C 0.948 1.145 0.519
C -0.113 2.083 0.869
O -1.373 1.130 1.056
C -0.940 0.019 0.541
C -1.727 -1.207 0.819
H 2.657 -2.416 -0.363
H 2.807 -0.709 0.342
H 0.394 -1.956 -1.069
H 0.754 0.904 -2.277
H -0.763 1.557 -1.645
H -0.724 -0.085 -2.292
H 1.525 0.761 1.355
H -0.458 2.765 0.095
H -0.033 2.584 1.827
H -2.394 -1.072 1.664
H -1.042 -2.030 1.014
H -2.307 -1.474 -0.068

Product (Å), -124 kJ/mol from the start
C 2.174 -1.113 0.010
C 0.893 -1.007 -0.335
C -0.016 0.165 -0.033
C -0.551 0.719 -1.362
C 0.688 1.214 0.785
C 1.053 2.422 0.362
O -1.679 0.330 1.686
C -1.241 -0.323 0.768
C -1.887 -1.629 0.371
H 2.746 -1.986 -0.268
H 2.683 -0.336 0.563
H 0.439 -1.811 -0.905
H 0.278 1.058 -1.982
H -1.227 1.555 -1.187
H -1.084 -0.052 -1.916
H 0.906 0.929 1.807
H 0.854 2.770 -0.642
H 1.563 3.104 1.025
H -2.881 -1.672 0.804
H -1.291 -2.451 0.766
H -1.943 -1.753 -0.709

Changing bonds at start, saddle and product (Å; atoms numbered as listed): C5–C8 1.51, 2.20, 2.47; C6–O7 1.45, 1.59, 3.69


O=C=C(C#CF)NO → N=C(C#CF)C(=O)O ([1,3] shift of a group)

Start (Å)
O 1.440 -1.788 -1.783
C 0.857 -1.018 -1.145
C 0.118 -0.144 -0.466
C 0.646 1.132 -0.125
C 1.079 2.207 0.180
F 1.539 3.358 0.499
N -1.167 -0.548 -0.001
O -1.042 -1.253 1.252
H -1.562 -1.240 -0.626
H -1.521 -0.683 1.860

Saddle point (Å), 137 kJ/mol above the start
O 1.522 -1.693 -0.910
C 0.634 -1.029 -0.601
C -0.165 0.091 -0.392
C 0.457 1.346 -0.155
C 0.990 2.409 0.004
F 1.548 3.542 0.182
N -1.420 -0.215 0.029
O -0.774 -1.938 0.602
H -1.866 -0.866 -0.602
H -0.538 -1.626 1.486

Product (Å), -242 kJ/mol from the start
O 1.383 -1.188 -1.020
C 0.420 -1.137 -0.319
C -0.368 0.147 -0.100
C 0.424 1.336 -0.048
C 1.150 2.289 0.001
F 1.899 3.314 0.050
N -1.642 0.200 -0.024
O -0.068 -2.231 0.300
H -2.053 -0.729 -0.119
H -0.757 -1.979 0.924

Changing bonds at start, saddle and product (Å; atoms numbered as listed): N7–O8 1.44, 1.93, 2.91; C2–O8 3.07, 2.06, 1.35